Easiest reactions found, calculated (gas phase, electronic energies; relative to separate molecules; machine-learned potential, ±3 kJ/mol)

Reactant: CC(=O)NC#N.c1ccoc1
Product: CC(=O)N=C=NC1C=COC1
Barrier: 160 kJ/mol
Reaction energy: 30 kJ/mol

Reactant: CC(=O)NC#N.c1ccoc1
Product: C/C(=N/C#N)OC1C=COC1
Barrier: 171 kJ/mol
Reaction energy: 42 kJ/mol

Reactant: CC(=O)NC#N.c1ccoc1
Product: CC(=O)N=C=NC1CC=CO1
Barrier: 172 kJ/mol
Reaction energy: 19 kJ/mol

Reactant: CC(=O)NC#N.c1ccoc1
Product: C/C(=N/C#N)OC1CC=CO1
Barrier: 181 kJ/mol
Reaction energy: 25 kJ/mol

Reactant: CC(=O)NC#N.c1ccoc1
Product: CC(=O)N(C#N)C1CC=CO1
Barrier: 219 kJ/mol
Reaction energy: -18 kJ/mol

Reactant: CC(=O)NC#N.c1ccoc1
Product: CC(=O)N[C]Nc1ccoc1
Barrier: 364 kJ/mol
Reaction energy: 45 kJ/mol